Isomers by computed energy, kcal/mol (electronic energies, gas phase; best shapes found; ±0.8 kcal/mol)

isomer,energy
CC(=O)CNC(=O)C[Si](C)(C)C,0
C[Si](C)(C)CC(=O)NCCC=O,4
C[Si](C)(C)CC(=O)NCC1CO1,28

isomer,energy
O=C(O)CNC(=O)CO[N+](=O)[O-],0
O=C(O)CN1C(=O)CO[N+]1([O-])O,36
O=NOCC(=O)[NH+]([O-])CC(=O)O,42